Isomers by computed energy, kcal/mol (electronic energies, gas phase; best shapes found; machine-learned potential, ±0.6 kcal/mol)

C[C@H]1C=N[C@H]1CCl  0.0
N[C@@H]1C[C@@H]1/C=C\Cl  0.6
ClC[C@@H]1N[C@@H]2C[C@H]12  14.2

---

NC(CCl)C(=O)NCCl  0.0
N/C(CCl)=C(/O)NCCl  22.3
O[C@@]1(NCCl)N[C@H]1CCl  35.4
C=[NH+][C@@]([O-])(Cl)[C@H](N)CCl  39.1

---

NC(C(=O)NCCl)[N+](=O)[O-]  0.0
NC(ON=O)C(=O)NCCl  0.5
N=C([O-])C(N)[N+](=O)OCCl  67.0

---

CN[C@]1(CO)[C@H](C)C=C[C@@H]1P  0.0
C=C1CC[C@H](P)[C@]1(CO)NC  3.3
CN[C@]1(CO)[C@@H]2C[C@@H]2C[C@@H]1P  8.9